Loss of chloride: 6 computed examples (electronic energies, gas phase; ±0.03 eV)

(barrier; eV)
- N#Cc1ccc(C(Cl)CCC[O-])cc1 → N#Cc1ccc(C2CCCO2)cc1.[Cl-]: 0.36
- [O-]CCCC(Cl)C(F)F → OCC/C=C\C(F)F.[Cl-]: 0.83
- COCC(Cl)CCC[O-] → COCC1CCCO1.[Cl-]: 0.57
- [O-]CCCC(Cl)C1CC1 → OCC/C=C/C1CC1.[Cl-]: 0.69
- O=C(O)C(Cl)CCC[O-] → O=C(O)/C=C/CCO.[Cl-]: 0.35
- [O-]CCCC([SiH3])Cl → OC[C@H]1C[C@@H]1[SiH3].[Cl-]: 1.59